Calculated relative energies of isomers, kcal/mol (gas phase, no zero-point energy; best shapes found; from a machine-learned potential)

isomer,energy
COc1ccc(C(=N)CC(F)(F)F)cc1,0.0
COc1ccc([C@@H]2N[C@H]2C(F)(F)F)cc1,18.6 ± 1.1
COC1=CC/C(=C\C(=N)C(F)(F)F)C=C1,30.2 ± 1.1

isomer,energy
NC(O)(F)CCl,0.0
N[C@@H](F)[C@@H](O)Cl,6.0 ± 0.4
NC(F)(Cl)CO,10.1 ± 0.4

isomer,energy
C=C(C)[C@@H](C)[C@](C)(O)CC,0.0
C=CC(C)(C)C(C)(O)CC,0.9 ± 0.4
CC[C@@](C)(O)[C@]1(C)C[C@H]1C,4.6 ± 0.4

isomer,energy
CC[C@H](C=O)[C@@H](C)O,0.0
C/C(O)=C\C(C)CO,7.4 ± 0.3
C[C@@H]1[C@H](O)[C@@H]1[C@@H](C)O,19.5 ± 0.3

isomer,energy
C=C/C=C/C(N)CO,0.0
C=CCC(C=N)CO,0.8 ± 0.6
C=CC/C=N/CCO,2.9 ± 0.6
C=CC[C@@H]1N[C@H]1CO,12.7 ± 0.6
C[C@H]1C[C@H]2[C@H](CO)N12,18.6 ± 0.6
C=CC/C=[NH+]/[CH-]CO,37.9 ± 0.6

isomer,energy
C#C/C=C\C(N)C(C)=O,0.0
C#CC[C@@H]1N[C@H]1C(C)=O,8.9 ± 0.6
C#CCC1N/C1=C(\C)O,34.1 ± 0.6